Computed reactions and their energies (electronic energies, gas phase; products apart; from a machine-learned potential, ±0.6 kcal/mol)

# BC(C(=C)C)C(C)(C)N
→ BC(C(=C)C)=C(C)C.N: energy change 10.4 kcal/mol
→ C=C(C)[C@H]1[BH2-]C[C@]1(C)[NH3+]: energy change 27.0 kcal/mol
→ B/C=C(/C)CC(C)(C)N: energy change -5.4 kcal/mol